Computed reactions, easiest found (gas phase, no zero-point energy; relative to separate molecules; products apart, ions in contact; closed-shell steps only)

From CCNC/C=C(/Cl)S/C=C/N

| product | barrier (kcal/mol) | reaction energy (kcal/mol) | kind |
|---|---|---|---|
| CCN1CC=C(Cl)SCC1N | 51.6 ± 0.8 | -10.8 ± 0.8 |  |
| CCNCC[C@@]1(Cl)S[C@H]1C=N | 60.7 ± 0.8 | -3.1 ± 0.8 |  |
| CCNC/C=C(/Cl)SCC=N | 63.1 ± 0.8 | -1.0 ± 0.8 | [1,3] hydrogen shift |


From CN=C1NON1.NOC1=CC1Cl

| product | barrier (kcal/mol) | reaction energy (kcal/mol) | kind |
|---|---|---|---|
| C=NC1([C@@H]2[C@@H](Cl)[C@H]2ON)NON1 | 28.9 ± 0.8 | -37.1 ± 0.8 | addition |
| C=NC1([C@@]2(ON)C[C@@H]2Cl)NON1 | 30.9 ± 0.8 | -40.5 ± 0.8 | addition |


From C[C@@]1(F)NCC[C@@H]1S

| product | barrier (kcal/mol) | reaction energy (kcal/mol) | kind |
|---|---|---|---|
| C[C@@]12NCC[C@@H]1S2.F | 24.5 ± 0.6 | 13.6 ± 0.6 | loss of hydrogen fluoride |
| CC1(F)C=CCN1.S | 74.5 ± 2.1 | 21.9 ± 0.6 | loss of hydrogen sulfide |
| C[C@@]1(F)[NH2+]C[CH-][C@@H]1S | 81.8 ± 0.6 | 72.5 ± 0.6 | hydrogen shift |


From C[C@@]1(Cl)C[C@H]1O.S=CCOCS

| product | barrier (kcal/mol) | reaction energy (kcal/mol) | kind |
|---|---|---|---|
| C[C@@]1(Cl)C[C@H]1O[C@H](S)COCS | 31.4 ± 0.8 | -17.2 ± 0.8 | addition |
| COCS.C[C@@]1(Cl)C[C@H]1OC=S | 77.5 ± 0.8 | -4.5 ± 0.8 |  |


From CO/C=N/N(CO)COO

| product | barrier (kcal/mol) | reaction energy (kcal/mol) | kind |
|---|---|---|---|
| C=O.CO/C=N/NCOO | 43.7 ± 0.7 | 17.5 ± 0.7 | loss of formaldehyde |
| C=O.COC=[N+]=NCO.[OH-] | 47.4 ± 2.2 | 31.1 ± 2.1 |  |
| COC1NN(COO)CO1 | 50.0 ± 0.7 | -4.9 ± 0.7 |  |
| C=O.COC/N=N/COO | 53.1 ± 0.7 | 30.6 ± 0.7 | loss of formaldehyde |


From OPCCS

| product | barrier (kcal/mol) | reaction energy (kcal/mol) | kind |
|---|---|---|---|
| C=CS.OP | 57.1 ± 0.4 | 29.5 ± 0.3 |  |
| O.P=CCS | 63.7 ± 0.3 | 30.0 ± 0.3 | loss of water |
| OP1CCS1.[H][H] | 70.6 ± 0.4 | 10.6 ± 0.4 | loss of hydrogen |
| C=CPO.S | 72.3 ± 0.3 | 21.2 ± 0.3 | loss of hydrogen sulfide |
| CCS.O=P | 73.7 ± 0.4 | 25.1 ± 0.4 |  |


From CNC(C)(C)/C(=C/N)SC

| product | barrier (kcal/mol) | reaction energy (kcal/mol) | kind |
|---|---|---|---|
| CNC(C)(C)C([C]N)SC | 64.5 ± 0.7 | 34.0 ± 0.7 | [1,2] hydrogen shift |
| C.CNC(C)(C)C(=S)C=N | 64.8 ± 0.7 | 21.3 ± 0.7 | loss of methane |
| CSC1(CN)N(C)C1(C)C | 73.5 ± 2.1 | 14.9 ± 0.7 |  |
| CS[C@@H]1[C@@H](N)N(C)C1(C)C | 74.5 ± 0.7 | 3.6 ± 0.7 |  |
| CNC(C)(C)C(C=N)SC | 76.8 ± 0.7 | 4.7 ± 0.7 |  |
| CN/C(C)=C(\SC)C(C)N | 85.2 ± 0.7 | -0.3 ± 0.7 | [1,3] shift of a group |


From CC1BCCC1.O/C=N\O

| product | barrier (kcal/mol) | reaction energy (kcal/mol) | kind |
|---|---|---|---|
| CC1CCCB1O/N=C\O.[H][H] | 15.7 ± 0.7 | -29.5 ± 0.7 |  |
| CCCCCBO/C=N\O | 21.5 ± 0.7 | -34.4 ± 0.7 |  |
| C=CCC(C)[BH2-]/[N+](O)=C/O | 37.8 ± 0.7 | -3.5 ± 0.7 |  |
| CC(BO)CCC/C=N\O | 49.4 ± 0.7 | -42.6 ± 0.7 |  |